Lowest calculated barriers found (gas phase, no zero-point energy; reactants and products apart; closed-shell steps only; from a machine-learned potential)

Reactant: SN1BNC2=C1CCC2
Product: S[BH-]1N=C2CCCC2=[NH+]1
Barrier: 28.7 ± 0.7 kcal/mol
Reaction energy: 2.8 ± 0.6 kcal/mol

Reactant: SN1BNC2=C1CCC2
Product: [S-]N1B[NH+]=C2CCCC21
Barrier: 56.1 ± 0.7 kcal/mol
Reaction energy: 31.9 ± 2.1 kcal/mol

Reactant: SN1BNC2=C1CCC2
Product: S[N+]1=C2CCCC2=N[BH2-]1
Barrier: 56.9 ± 0.8 kcal/mol
Reaction energy: 36.2 ± 0.7 kcal/mol

Reactant: SN1BNC2=C1CCC2
Product: SN1BN[C@H]2[C@@H]3CC[C@@]321
Barrier: 83.6 ± 0.6 kcal/mol
Reaction energy: 36.6 ± 0.6 kcal/mol

* * *

Reactant: S=C1OCC=CC1(S)CBr
Product: S[C@]12OCC=C[C@@]1(CBr)S2
Barrier: 24.8 ± 0.7 kcal/mol
Reaction energy: 6.3 ± 0.7 kcal/mol

Reactant: S=C1OCC=CC1(S)CBr
Product: C=C/C=C(\S)CBr.O=C=S
Barrier: 40.5 ± 0.7 kcal/mol
Reaction energy: -10.6 ± 0.7 kcal/mol

Reactant: S=C1OCC=CC1(S)CBr
Product: S=C1OCC[C@H]2S[C@@]12CBr
Barrier: 59.2 ± 0.8 kcal/mol
Reaction energy: -8.6 ± 0.7 kcal/mol

Reactant: S=C1OCC=CC1(S)CBr
Product: CBr.S=c1occcc1S
Barrier: 60.7 ± 2.1 kcal/mol
Reaction energy: 4.0 ± 0.7 kcal/mol

Reactant: S=C1OCC=CC1(S)CBr
Product: S[C@@]1(CBr)[C@@H]2C=CO[C@@]21S
Barrier: 66.4 ± 0.7 kcal/mol
Reaction energy: 16.9 ± 0.7 kcal/mol

Reactant: S=C1OCC=CC1(S)CBr
Product: O=C/C=C\C(S)(C=S)CBr
Barrier: 66.7 ± 0.7 kcal/mol
Reaction energy: 16.4 ± 0.7 kcal/mol

* * *

Reactant: C/N=C(\F)CNC
Product: C=C(F)NC.C=N
Barrier: 58.5 ± 0.5 kcal/mol
Reaction energy: 24.6 ± 0.5 kcal/mol

Reactant: C/N=C(\F)CNC
Product: CN/C=C(\F)NC
Barrier: 71.2 ± 0.5 kcal/mol
Reaction energy: 11.3 ± 0.5 kcal/mol

* * *

Reactant: C=C(O)CCO.ONC(S)PCl
Product: C[C@](O)(CCO)P(Cl)[C@@H](S)NO
Barrier: 37.6 ± 0.8 kcal/mol
Reaction energy: -24.3 ± 0.8 kcal/mol

Reactant: C=C(O)CCO.ONC(S)PCl
Product: OCC[C@H](O)CN(O)[C@H](S)PCl
Barrier: 65.2 ± 0.9 kcal/mol
Reaction energy: -21.0 ± 0.8 kcal/mol

* * *

Reactant: NC(N)=CC=O.O=C=NC(F)Br
Product: NC(N)=CCOC(=O)/N=C(/F)Br
Barrier: 40.0 ± 0.8 kcal/mol
Reaction energy: -1.8 ± 0.8 kcal/mol

Reactant: NC(N)=CC=O.O=C=NC(F)Br
Product: NC(N)(CC=O)C(=O)/N=C(/F)Br
Barrier: 55.3 ± 0.8 kcal/mol
Reaction energy: 5.8 ± 0.8 kcal/mol

* * *

Reactant: CO/C(C)=N/C(=O)N(C)C
Product: C=C(/N=C(\O)N(C)C)OC
Barrier: 32.7 ± 0.7 kcal/mol
Reaction energy: 22.2 ± 0.7 kcal/mol

Reactant: CO/C(C)=N/C(=O)N(C)C
Product: C=C(/N=C(/[O-])[NH+](C)C)OC
Barrier: 46.7 ± 0.7 kcal/mol
Reaction energy: 39.2 ± 0.7 kcal/mol

Reactant: CO/C(C)=N/C(=O)N(C)C
Product: C=NC.COC(C)N=C=O
Barrier: 59.8 ± 0.7 kcal/mol
Reaction energy: 33.7 ± 0.7 kcal/mol

Reactant: CO/C(C)=N/C(=O)N(C)C
Product: COC1(C)CN(C)C(=O)N1
Barrier: 78.9 ± 0.7 kcal/mol
Reaction energy: -11.2 ± 0.7 kcal/mol

Reactant: CO/C(C)=N/C(=O)N(C)C
Product: COC1COC(N(C)C)=N1
Barrier: 94.3 ± 0.7 kcal/mol
Reaction energy: 18.4 ± 0.7 kcal/mol

* * *

Reactant: CCC(NN)/C(C=O)=C(/C)O
Product: CC[C@H]1NN[C@@](C)(O)/C1=C/O
Barrier: 60.6 ± 0.8 kcal/mol
Reaction energy: -2.5 ± 0.8 kcal/mol

Reactant: CCC(NN)/C(C=O)=C(/C)O
Product: CC/C=C(\C=O)C(C)=O.NN
Barrier: 77.9 ± 0.8 kcal/mol
Reaction energy: 15.0 ± 0.8 kcal/mol

Reactant: CCC(NN)/C(C=O)=C(/C)O
Product: C.CCC(NN)C(=C=O)C=O
Barrier: 92.4 ± 0.8 kcal/mol
Reaction energy: 14.2 ± 0.8 kcal/mol

* * *

Reactant: NNC(=S)C1OCO1
Product: C=O.NNC(=S)C=O
Barrier: 38.3 ± 0.6 kcal/mol
Reaction energy: -3.1 ± 0.6 kcal/mol

Reactant: NNC(=S)C1OCO1
Product: N/N=C(/S)C1OCO1
Barrier: 41.9 ± 0.6 kcal/mol
Reaction energy: 10.3 ± 0.6 kcal/mol

Reactant: NNC(=S)C1OCO1
Product: NNC(S)=C1OCO1
Barrier: 66.8 ± 0.6 kcal/mol
Reaction energy: 19.1 ± 0.6 kcal/mol

* * *

Reactant: BC(C)=C=N.C=C1PCC1=S
Product: C=C1PCC12[SH+][BH2-]C2(C)C#N
Barrier: 13.3 ± 0.8 kcal/mol
Reaction energy: -36.0 ± 0.8 kcal/mol

Reactant: BC(C)=C=N.C=C1PCC1=S
Product: BC(C)=C=NC1(S)CPC1=C
Barrier: 29.0 ± 0.8 kcal/mol
Reaction energy: -13.2 ± 0.8 kcal/mol

* * *

Reactant: CC#C[Si@H]1S[C@H]1CC
Product: CC#C[SiH](S)/C=C/C
Barrier: 48.5 ± 0.6 kcal/mol
Reaction energy: -7.7 ± 0.6 kcal/mol

Reactant: CC#C[Si@H]1S[C@H]1CC
Product: CC#C[Si](=S)CCC
Barrier: 53.6 ± 2.1 kcal/mol
Reaction energy: -14.4 ± 0.6 kcal/mol

Reactant: CC#C[Si@H]1S[C@H]1CC
Product: CC#C/[Si](S)=C\CC
Barrier: 54.4 ± 2.1 kcal/mol
Reaction energy: 15.3 ± 0.6 kcal/mol

Reactant: CC#C[Si@H]1S[C@H]1CC
Product: CC1=C[Si@H]2S[C@H]2[C@H]1C
Barrier: 86.0 ± 2.1 kcal/mol
Reaction energy: -18.8 ± 0.6 kcal/mol

* * *

Reactant: F/C(Br)=C/C=S.N/C=C/OO
Product: N=CC=O.OC(F)(Br)/C=C/S
Barrier: 6.8 ± 2.2 kcal/mol
Reaction energy: -77.6 ± 0.8 kcal/mol

* * *

Reactant: C=N[C@H](C)C(=S)[C@@H](C)O
Product: C/C(O)=C1/SCNC1C
Barrier: 42.4 ± 0.6 kcal/mol
Reaction energy: -15.0 ± 0.6 kcal/mol

Reactant: C=N[C@H](C)C(=S)[C@@H](C)O
Product: CC1=NCS[C@H]1[C@@H](C)O
Barrier: 42.6 ± 0.6 kcal/mol
Reaction energy: -25.7 ± 0.6 kcal/mol

Reactant: C=N[C@H](C)C(=S)[C@@H](C)O
Product: C[C@@H]1C(=S)[C@@](C)(O)N1C
Barrier: 50.1 ± 2.1 kcal/mol
Reaction energy: 3.8 ± 0.6 kcal/mol

Reactant: C=N[C@H](C)C(=S)[C@@H](C)O
Product: C=N[C@H](C)[C@@]1(S)O[C@@H]1C
Barrier: 54.5 ± 0.7 kcal/mol
Reaction energy: 14.3 ± 0.6 kcal/mol

Reactant: C=N[C@H](C)C(=S)[C@@H](C)O
Product: C[C@H]1NCO[C@H](C)C1=S
Barrier: 54.7 ± 0.6 kcal/mol
Reaction energy: -9.1 ± 0.6 kcal/mol

Reactant: C=N[C@H](C)C(=S)[C@@H](C)O
Product: C=CC(=S)C(C)N=C.O
Barrier: 73.6 ± 0.6 kcal/mol
Reaction energy: 16.4 ± 0.6 kcal/mol

Reactant: C=N[C@H](C)C(=S)[C@@H](C)O
Product: C=NC(C)C=S.CC=O
Barrier: 78.5 ± 0.7 kcal/mol
Reaction energy: 18.9 ± 0.6 kcal/mol